Easiest reactions found, calculated (gas phase, no zero-point energy; products apart; closed-shell steps only)

Reactions of CCCN(C)OC=O

| product | barrier (kcal/mol) | reaction energy (kcal/mol) | kind |
|---|---|---|---|
| C=NCCC.O=CO | 41 ± 1 | -20 ± 1 | loss of formic acid |
| CC/C=N\C.O=CO | 42 ± 1 | -20 ± 1 | loss of formic acid |
| CC/C=N/C.O=CO | 43 ± 1 | -24 ± 1 | loss of formic acid |
| CCCN(C)O.[C-]#[O+] | 72 ± 1 | 10 ± 1 | loss of carbon monoxide |

Reactions of C[SiH2]/N=C\SC

| product | barrier (kcal/mol) | reaction energy (kcal/mol) | kind |
|---|---|---|---|
| C[SiH]1CSC=N1.[H][H] | 68 ± 1 | 4 ± 1 | loss of hydrogen |
| C.C/[SiH]=N/C=S | 73 ± 1 | 26 ± 1 | loss of methane |

Reactions of CSC(C)(P)N(C)N

| product | barrier (kcal/mol) | reaction energy (kcal/mol) | kind |
|---|---|---|---|
| CC(=P)N(C)N.CS | 40 ± 1 | 13 ± 1 | loss of methanethiol |

Reactions of NC/C(=C\[SiH2]N)C(=O)Cl

| product | barrier (kcal/mol) | reaction energy (kcal/mol) | kind |
|---|---|---|---|
| Cl.N[SiH2]/C=C1\CNC1=O | 29 ± 1 | 16 ± 1 | loss of hydrogen chloride |
| Cl.NCC#C[SiH2]N.[C-]#[O+] | 66 ± 1 | 35 ± 1 |  |
| N[SiH2]/C=C1\CNC1(O)Cl | 71 ± 2 | 23 ± 1 |  |
| N[SiH2]C1NC/C1=C(\O)Cl | 81 ± 2 | 35 ± 1 |  |
| NCC(/C=[SiH]\N)=C(\O)Cl | 94 ± 1 | 30 ± 1 | [1,5] hydrogen shift |